Calculated reactions, lowest barriers found (gas phase, no zero-point energy; reactants and products apart; machine-learned potential)

C=P.O=S(=O)(Cl)CCCl
- CPOS(=O)(Cl)=CCCl: ΔE = +0.38 ± 0.03 eV, barrier 1.61 ± 0.03 eV
- O=S(=O)(CCCl)CPCl: ΔE = -1.73 ± 0.03 eV, barrier 1.91 ± 0.09 eV
- C=PO[SH](=O)(Cl)CCCl: ΔE = +1.36 ± 0.03 eV, barrier 2.32 ± 0.03 eV
- O=S(Cl)(=CCCl)OCP: ΔE = +1.31 ± 0.03 eV, barrier 2.55 ± 0.03 eV
- CPC(CCl)S(=O)(=O)Cl: ΔE = -1.26 ± 0.03 eV, barrier 2.69 ± 0.03 eV
- O=S(=O)(Cl)C(CP)CCl: ΔE = -1.07 ± 0.03 eV, barrier 2.75 ± 0.03 eV

* * *

C[C@H](Cl)C[C@@H](S)Cl
- CC(Cl)CC=S.Cl: ΔE = +0.73 ± 0.02 eV, barrier 2.11 ± 0.02 eV
- CC(C)Cl.S=CCl: ΔE = +0.94 ± 0.02 eV, barrier 3.77 ± 0.02 eV

* * *

N#CCCS(=O)(=O)Cl.P
- N=C(P)CCS(=O)(=O)Cl: ΔE = -0.33 ± 0.03 eV, barrier 2.31 ± 0.03 eV
- Cl.N#CCCS(=O)(=O)P: ΔE = -0.15 ± 0.03 eV, barrier 2.80 ± 0.03 eV
- N#CCCS(=O)(O)(P)Cl: ΔE = +1.68 ± 0.03 eV, barrier 2.84 ± 0.03 eV
- N#CCCS(=O)(O)=[PH2]Cl: ΔE = +1.04 ± 0.03 eV, barrier 3.01 ± 0.03 eV
- N#CCC[SH](=O)(Cl)OP: ΔE = +1.22 ± 0.03 eV, barrier 3.35 ± 0.03 eV